Calculated reactions and barriers (gas phase, no zero-point energy; products apart; closed-shell steps only; from a machine-learned potential, ±3 kJ/mol)

FC(=C=[N:3][CH2:2][NH2:1])C=[O:4] → F/C(C#[N:3])=C/[OH:4].[NH:1]=[CH2:2] (fragmentation): broken N1–H5, C2–N3; formed O4–H5; Ea = 47 kJ/mol; ΔE 12 kJ/mol

O=CC(F)=C=[N:3][CH2:2][NH2:1] → O=CC(F)=C=[NH:3].[NH:1]=[CH2:2] (fragmentation): broken N1–H4, C2–N3; formed N3–H4; Ea = 155 kJ/mol; ΔE 92 kJ/mol

N[CH2:1]N=C=C(F)C=[O:2] → N/[CH:1]=N\[C]/C(F)=C\[OH:2] ([1,6] hydrogen shift): broken C1–H3; formed O2–H3; Ea = 193 kJ/mol; ΔE 60 kJ/mol

O=[C:1]=C(Cl)C1=[CH:2]CCC1 → O=[C:1]1C(Cl)=C2CCC[CH:2]21 (ring closure (ring of 4)): formed C1–C2; Ea = 114 kJ/mol; ΔE 22 kJ/mol

O=[C:1]=C(Cl)C1=C[CH2:2]CC1 → O=[CH:1]/C(Cl)=C1\C=[CH:2]CC1 ([1,5] hydrogen shift): broken C2–H3; formed C1–H3; Ea = 311 kJ/mol; ΔE -48 kJ/mol

CC1(C)[C@](C)([NH2:2])[C@H:1]1N → CC1(C)C(C)([NH3+:2])[C-:1]1N ([1,3] hydrogen shift): broken C1–H3; formed N2–H3; Ea = 304 kJ/mol; ΔE 301 kJ/mol

C[P:1]1C(N)=C[C:2]1(C)C([NH2:3])=[O:4] → C[PH:1]/C(N)=C\[C:2]1(C)C(=[NH:3])[O:4]1 (rearrangement): broken P1–C2, N3–H5; formed P1–H5, C2–O4; Ea = 337 kJ/mol; ΔE 187 kJ/mol

CC1(C(N)=O)C=[C:2]([NH2:3])[P:1]1C → CC(C=[C:2]=[NH:3])(C(N)=O)[PH:1]C (rearrangement): broken P1–C2, N3–H4; formed P1–H4; Ea = 366 kJ/mol; ΔE 70 kJ/mol